Easiest reactions found, calculated (gas phase, electronic energies; reactants and products apart; closed-shell steps only; machine-learned potential)

Reactions of B1C=N1.C1=NCSN=N1
1. B1C2N3C=NCS(=N3)N12; barrier 89 ± 3 kJ/mol   reaction energy 42 ± 3 kJ/mol  ([3+2] cycloaddition)
Reactions of CC1(OF)CN1.CSC(=O)C=S
1. CS/C(O)=C/SN1CC1(C)OF; barrier 71 ± 4 kJ/mol   reaction energy 1 ± 4 kJ/mol  (addition)
2. CS/C(O)=C/S[C@H]1N[C@]1(C)OF; barrier 188 ± 4 kJ/mol   reaction energy -42 ± 4 kJ/mol  (addition)
Reactions of C1OC12CP2.CC(F)=C=C=O
1. C/C(F)=C(/C=O)P1CC12CO2; barrier 169 ± 3 kJ/mol   reaction energy -159 ± 3 kJ/mol  (addition)
2. C/C(F)=C(\C=O)P1CC12CO2; barrier 180 ± 3 kJ/mol   reaction energy -159 ± 3 kJ/mol  (addition)
Reactions of CC(=O)N(N)C(C)N
1. C/C([O-])=N/[NH3+].CC=N; barrier 164 ± 2 kJ/mol   reaction energy 144 ± 2 kJ/mol
2. C=C(O)N(N)C(C)N; barrier 296 ± 2 kJ/mol   reaction energy 101 ± 2 kJ/mol  ([1,3] hydrogen shift)
3. CC(=O)N([NH3+])[C-](C)N; barrier 302 ± 2 kJ/mol   reaction energy 300 ± 2 kJ/mol  ([1,3] hydrogen shift)
Reactions of C[C@]1(S)CO[C@]1(C)Br
1. Br.C=C1OCC1(C)S; barrier 135 ± 3 kJ/mol   reaction energy 90 ± 3 kJ/mol  (loss of hydrogen bromide)
2. C[C@@]1(Br)CO[C@@]1(C)S; barrier 186 ± 2 kJ/mol   reaction energy 5 ± 2 kJ/mol
3. CC(=O)C(C)(S)CBr; barrier 226 ± 2 kJ/mol   reaction energy -87 ± 2 kJ/mol
4. C=C(C)S.CC(=O)Br; barrier 247 ± 2 kJ/mol   reaction energy -10 ± 2 kJ/mol  (retro-[2+2] cycloaddition)
5. C/C(S)=C(/C)Br.C=O; barrier 274 ± 9 kJ/mol   reaction energy 60 ± 2 kJ/mol  (retro-[2+2] cycloaddition)
6. C=C(Br)C(C)(S)CO; barrier 285 ± 2 kJ/mol   reaction energy -2 ± 2 kJ/mol
7. C=C1COC1(C)Br.S; barrier 289 ± 3 kJ/mol   reaction energy 100 ± 2 kJ/mol  (loss of hydrogen sulfide)
Reactions of C/N=C(/C)C(C)Br
1. Br.C=N/C(C)=C/C; barrier 191 ± 2 kJ/mol   reaction energy 87 ± 2 kJ/mol  (loss of hydrogen bromide)
2. Br.C=C/C(C)=N\C; barrier 221 ± 2 kJ/mol   reaction energy 83 ± 2 kJ/mol  (loss of hydrogen bromide)
3. Br.C=N/C(C)=C\C; barrier 228 ± 2 kJ/mol   reaction energy 81 ± 2 kJ/mol  (loss of hydrogen bromide)
4. C=C(NC)C(C)Br; barrier 273 ± 2 kJ/mol   reaction energy 0 ± 2 kJ/mol  ([1,3] hydrogen shift)
5. C=N/C(C)=C(/C)Br.[H][H]; barrier 297 ± 2 kJ/mol   reaction energy 157 ± 2 kJ/mol  (loss of hydrogen)
6. C.C=N/C(C)=C/Br; barrier 343 ± 2 kJ/mol   reaction energy 95 ± 2 kJ/mol  (loss of methane)
7. C.C=N/C(C)=C\Br; barrier 378 ± 2 kJ/mol   reaction energy 97 ± 2 kJ/mol  (loss of methane)
Reactions of C/C=C(\C)OC(C)C[SiH2]Cl
1. C/C=C(\C)O[SiH2]Cl.C=CC; barrier 147 ± 3 kJ/mol   reaction energy -22 ± 3 kJ/mol  (loss of propene)
2. C/C=C/[SiH2]Cl.CCC(C)=O; barrier 178 ± 3 kJ/mol   reaction energy 18 ± 3 kJ/mol
3. CC[C@]1(C)O[C@H](C)C[Si@@H]1Cl; barrier 211 ± 3 kJ/mol   reaction energy -74 ± 3 kJ/mol
4. C/C=C(\C)O.C/C=C/[SiH2]Cl; barrier 258 ± 3 kJ/mol   reaction energy 67 ± 3 kJ/mol
5. C=C=CC.CC(O)C[SiH2]Cl; barrier 342 ± 3 kJ/mol   reaction energy 136 ± 3 kJ/mol
Reactions of C/C=C(/C)[C@H]1[SiH2][C@@H]1C
1. C=C/C(C)=C/C(C)[SiH3]; barrier 155 ± 2 kJ/mol   reaction energy -48 ± 2 kJ/mol
2. C=C[SiH2]/C=C(\C)CC; barrier 188 ± 2 kJ/mol   reaction energy -68 ± 2 kJ/mol
3. C=C/C(C)=C/[SiH2]CC; barrier 219 ± 2 kJ/mol   reaction energy -81 ± 2 kJ/mol
4. CC[C@@]1(C)[C@H]2[C@@H](C)[Si@@H]21; barrier 259 ± 2 kJ/mol   reaction energy -15 ± 2 kJ/mol
Reactions of B[SiH](C)C(=O)/C=C\CC
1. B[Si@H](C)C1=CC[C@@H](C)O1; barrier 246 ± 3 kJ/mol   reaction energy -29 ± 3 kJ/mol
Reactions of CC[C@]1(C)N[C@@H]2N[C@@H]21
1. CCC1(C)[CH-][NH+]=CN1; barrier 175 ± 9 kJ/mol   reaction energy 10 ± 2 kJ/mol  (ring opening)
2. CC[C@](C)(N)[C@@H]1C=N1; barrier 223 ± 2 kJ/mol   reaction energy -11 ± 2 kJ/mol
3. CC[C@]1(C)N=C[C@@H]1N; barrier 252 ± 2 kJ/mol   reaction energy -71 ± 2 kJ/mol
4. CCC1(C)C=NCN1; barrier 287 ± 2 kJ/mol   reaction energy -151 ± 2 kJ/mol
Reactions of C#C[C@](O)(SN)[C@H](C=O)ON
1. C#CC(=O)SN.NO/C=C/O; barrier 156 ± 3 kJ/mol   reaction energy 75 ± 3 kJ/mol
2. NO/C=C/OC=C=C(O)SN; barrier 201 ± 3 kJ/mol   reaction energy 59 ± 3 kJ/mol  ([3,3] sigmatropic shift)
3. C#CC(O)(SN)/C(=C/O)ON; barrier 215 ± 3 kJ/mol   reaction energy 14 ± 3 kJ/mol
Reactions of CC1(N=S)NO1.NC#CNCS
1. CC1(NSSCNC#CN)NO1; barrier 61 ± 9 kJ/mol   reaction energy -204 ± 9 kJ/mol  (addition)